Calculated reactions, lowest barriers found (gas phase, no zero-point energy; reactants and products apart; closed-shell steps only; machine-learned potential)

reactant: [SiH3]C/N=C/Oc1ccccc1
product: O=CN(C[SiH3])c1ccccc1
reaction energy: -19.2 ± 0.8 kcal/mol
barrier: 45.7 ± 0.8 kcal/mol

reactant: [SiH3]C/N=C/Oc1ccccc1
product: O=C=NC[SiH3].c1ccccc1
reaction energy: -7.8 ± 0.8 kcal/mol
barrier: 90.6 ± 0.8 kcal/mol

reactant: C/N=C/CC(C)=O.C=CC=C
product: C/N=C/CC1(C)CC=CCO1
reaction energy: -21.1 ± 0.8 kcal/mol
barrier: 29.8 ± 0.8 kcal/mol

reactant: C/N=C/CC(C)=O.C=CC=C
product: C=CCCC(CC(C)=O)N=C
reaction energy: -19.9 ± 0.8 kcal/mol
barrier: 30.9 ± 0.8 kcal/mol

reactant: C/N=C/CC(C)=O.C=CC=C
product: C/C=C\CC(/C=N/C)C(C)=O
reaction energy: -22.4 ± 0.8 kcal/mol
barrier: 41.7 ± 2.1 kcal/mol

reactant: C/C(O)=C1\CCC(Cl)OC1
product: C=C(CCC(=O)Cl)C(C)O
reaction energy: -2.9 ± 0.7 kcal/mol
barrier: 59.6 ± 0.7 kcal/mol

reactant: C/C(O)=C1\CCC(Cl)OC1
product: CC(=O)[C@@H]1CC[C@@H](Cl)OC1
reaction energy: -9.5 ± 0.7 kcal/mol
barrier: 65.1 ± 0.8 kcal/mol

reactant: C/C(O)=C1\CCC(Cl)OC1
product: CC(=O)[C@@H]1CC[C@H](Cl)OC1
reaction energy: -11.4 ± 0.7 kcal/mol
barrier: 69.0 ± 0.7 kcal/mol

reactant: C/C(O)=C1\CCC(Cl)OC1
product: C/C(O)=C(/CO)C/C=C/Cl
reaction energy: 14.3 ± 0.7 kcal/mol
barrier: 85.8 ± 0.7 kcal/mol

reactant: C/C(O)=C1\CCC(Cl)OC1
product: C.O=C=C1CCC(Cl)OC1
reaction energy: 15.6 ± 0.7 kcal/mol
barrier: 93.8 ± 0.7 kcal/mol

reactant: C/C(O)=C1\CCC(Cl)OC1
product: C/C(O)=C1/COC(CCl)C1
reaction energy: 4.3 ± 0.7 kcal/mol
barrier: 112.2 ± 0.7 kcal/mol